Computed barriers and reaction energies (gas phase, no zero-point energy; products apart; machine-learned potential, ±0.8 kcal/mol)

NC12[BH2-][NH+]1[CH:1]=C([NH:2][O:3][CH2:4]F)S2 → F[CH:4]=[O:3].NC12[BH2-][NH+]1[CH2:1]C(=[NH:2])S2 (fragmentation): broken N2–O3, C4–H5; formed C1–H5; ΔE -45 kcal/mol, barrier 24 kcal/mol

FCONC1=C[NH+:2]2[BH2-]C2([NH2:1])S1 → FCONC1=C[N:2]2[BH2-]C2([NH3+:1])S1 ([1,3] hydrogen shift): broken N2–H3; formed N1–H3; ΔE 23 kcal/mol, barrier 40 kcal/mol